Calculated relative energies of isomers, kJ/mol (gas phase, electronic energies; best shapes found)

isomer,energy
S=C1O[C@@H]2CCCC[C@H]1O2,0
S=COC1CCCC=CO1,100 ± 3
O[C@@H]1C[C@H](C=S)CC=CO1,110 ± 3
O=CCCC/C=C\OC=S,127 ± 3
O=CCCC/C=C/OC=S,136 ± 3

---

isomer,energy
CC1SC(=C=S)C(=O)P1C,0
CC(=S)P(C)C(=O)C=C=S,62 ± 3
C=CP(C)C(=O)C(S)=C=S,84 ± 3
C=PC(C)SC(=C=O)C=S,92 ± 3
C=CP(C)C(=O)C(=S)C=S,105 ± 3
CC1SC2=C(OC2=S)P1C,132 ± 3
C=CSC(=C=S)/C(O)=P\C,152 ± 3

---

isomer,energy
CNC[C@@]12CC[C@@](C)(C1)SC2,0
C=C1CCC(C)(CNC)CS1,55 ± 3
C=C=CCC(C)(CS)CNC,193 ± 3
C#CCCC(C)(CS)CNC,197 ± 3
CN1C[C-]2CCC(C)(C[SH+]2)C1,278 ± 3
CN[C@@H]1C[C@H]2CC[C@@]1(C)CS2,450 ± 3

---

isomer,energy
C[C@@H]1CC[C@@H](C)[C@H](F)C1,0
C[C@@H]1CC[C@@H](C)C1(C)F,16 ± 3
C[C@H]1CC[C@H]([C@@H](C)F)C1,27 ± 3
CC[C@@H]1C[C@@H](C)[C@H](F)C1,33 ± 3
C/C=C/C[C@@H](C)[C@@H](C)F,89 ± 3

---

isomer,energy
C#C/C=C(\C)C(C)=S,0
C#C/C=C(/C)C(C)=S,13 ± 2
CC1=C(C)SC=C=C1,16 ± 2
CC1=CC#CSC1C,104 ± 2

---

isomer,energy
CC(=C=S)/C(=C/N)CBr,0
CC1=C(CBr)C(N)C1=S,2 ± 3
CC1=C(S)C1(C=N)CBr,112 ± 3
NC/C(CBr)=C1\CC1=S,125 ± 3

---

isomer,energy
O=C(F)/C=C(/Br)SCCl,0
FC1(Cl)C=C(Br)SCO1,36 ± 3
FC1=CC(Cl)(SBr)CO1,42 ± 3
FC1=CC(Cl)(Br)SCO1,58 ± 3

---

isomer,energy
CCC(=C=CO)ON=C=O,0
CCC#CC(O)C(=O)N=O,50 ± 9
CC=C=C1[C@@H](O)[C@@]1(O)N=O,137 ± 9

---

isomer,energy
CC(C)(C)/N=C/CO,0
CC(C)(C)N/C=C/O,31 ± 2
CC(C)(C)NC1CO1,68 ± 2
CC(C)(C)N1CC1O,68 ± 2

---

isomer,energy
C=C(C)/C(=C\C)C(C)O,0
C=CC(=C(C)C)C(C)O,10 ± 2
CC(C)=C1[C@H](C)O[C@@H]1C,24 ± 2
CC(O)C1=CCC1(C)C,28 ± 2
C=C[C@@]1([C@H](C)O)C[C@H]1C,33 ± 2
C=C[C@@]1(C(C)C)O[C@@H]1C,43 ± 2